Easiest calculated reactions found for CC(Cl)c1ccco1, by partner (gas phase, no zero-point energy; relative to separate molecules; machine-learned potential, ±0.8 kcal/mol)

| partner | products | barrier (kcal/mol) | reaction energy (kcal/mol) |
|---|---|---|---|
| dimethylborane | CB(C)[C@@]1([C@H](C)Cl)C=CCO1 | 30.3 | -12.1 |
| furan | C[C@@H](Cl)[C@@]12C=C[C@@H](O1)[C@H]1OC=C[C@H]12 | 29.1 | -1.4 |
| N,N-dimethylvinylamine | C[C@@H](Cl)[C@]12C=C[C@H](C[C@@H]1N(C)C)O2 | 28.1 | -6.2 |
| cyclopentadiene | C[C@@H](Cl)[C@@]12C=C[C@@H](O1)[C@@H]1C=CC[C@@H]12 | 22.6 | -12.3 |
| phosphaethene | C[C@@H](Cl)[C@]12C=C[C@H](CP1)O2 | 7.7 | -22.0 |
| hydroxyborane | C[C@@H](Cl)[C@@]1(BO)CC=CO1 | 24.8 | -15.3 |
| hydrogen bromide | C[C@@H](Cl)[C@@]1(Br)C=CCO1 | 19.6 | -4.3 |